Calculated relative energies of isomers, kJ/mol (electronic energies, gas phase; best shapes found; from a machine-learned potential)

isomer,energy
CCCN1[C][C@@H]2C[C@@H]2C1,0
C#CN(CC=C)CCC,27 ± 3
C=[C-]/[N+](=C\C=C)CCC,97 ± 3
CCCCC1C=C=NC1,109 ± 9

isomer,energy
C=C/C(=C/B(O)O)OC,0
COCC=C=CB(O)O,72 ± 3
COC1C=C1CB(O)O,122 ± 3
C=[O+]C/C=C/C=[B-](O)O,247 ± 9

isomer,energy
CC(=S)c1ccp(C)c1,0
C=C(S)c1ccp(C)c1,25 ± 3
C=C(S)C1=CC=PC1C,33 ± 3
C=C(S)C1=CC(C)P=C1,40 ± 3
C=C1SC2CP(C)C=C12,65 ± 3
C=C(S)C1=CCP(=C)=C1,195 ± 3
C=C([S-])C1=C[P+](C)=CC1,231 ± 9
CP1C=C2[C@@H]3[C@H]1C[C@]23S,309 ± 3

isomer,energy
C[SiH2]CB(C)OC=N,0
C[SiH2]C1NCOB1C,12 ± 2
CB[C@@H]1NCO[Si@@H]1C,61 ± 2
C[SiH2]C1[NH+]=CO[BH-]1C,78 ± 2
CBO/C=N\C[SiH2]C,83 ± 2

isomer,energy
O=C1CCO[C@@H](O)[C@H]1Cl,0
O=COCC/C(O)=C/Cl,10 ± 3
C=CC(=O)C(Cl)C(O)O,37 ± 3
O=CC(Cl)C(=O)CCO,45 ± 3

isomer,energy
C=C/C=N/C(C)=O,0
C=C/C=N\C(C)=O,7 ± 2
C=C=CNC(C)=O,40 ± 2
CC=C=NC(C)=O,41 ± 2
C=C=C/N=C(\C)O,92 ± 2
C#CCOC(C)=N,123 ± 2
C=C/C=[NH+]/C(=C)[O-],126 ± 2
C=C=CNC(=C)O,148 ± 2

isomer,energy
C[C@@H]([C@H](S)NP)N(C)CF,0
C[C@@H]([C@H]([S-])[NH2+]P)N(C)CF,81 ± 3
CC([C-](S)NP)[NH+](C)CF,231 ± 3

isomer,energy
O=C(O)C=C=CCl,0
OC(O)=CC#CCl,93 ± 2
OC(O)=C=C=CCl,139 ± 2

isomer,energy
CC[C@H]1N=C(C)N[C@H]1C,0
CC1=N[C@@H]([C@H](C)N)CC1,12 ± 3
C=C=N[C@H](CC)[C@H](C)N,138 ± 3
CC1=N[C-](C(C)[NH3+])CC1,261 ± 3

isomer,energy
C=C/C(=C/C)NC=O,0
CC=C=CCOC=N,130 ± 2
CC#CC1COCN1,139 ± 2